[R]C(O)C(O)C=O (loss of water): calculated barriers for 6 substituents R (gas phase, electronic energies; products apart; closed-shell steps only; lowest routes found)

R = trimethylsilyl: C[Si](C)(C)[C@H](O)[C@@H](O)C=O → C[Si](C)(C)/C(O)=C\C=O.O

barrier, reaction energy (kJ/mol)
R = trimethylsilyl, 305 ± 3, 23 ± 3
R = cyano, 314 ± 2, 33 ± 2
R = ethyl, 331 ± 1, 23 ± 1
R = aminomethyl, 341 ± 2, 11 ± 2
R = methoxymethyl, 348 ± 2, 21 ± 2
R = carboxymethyl, 354 ± 2, 28 ± 2